Lowest calculated barriers found (gas phase, no zero-point energy; reactants and products apart; closed-shell steps only; machine-learned potential)

reaction, reaction energy, barrier (kJ/mol)
C#CN(C)C.C#N -> C=C(C#N)N(C)C | -201 ± 2 | 97 ± 2
C#CN(C)C.C#N -> C[N+]1(C)[C-]=CN=C1 | 39 ± 2 | 145 ± 2
C#Cc1ccc(C)cc1.CO -> C=C(OC)c1ccc(C)cc1 | -141 ± 2 | 194 ± 2
C#Cc1ccc(C)cc1.CO -> CO/C=C/c1ccc(C)cc1 | -134 ± 2 | 205 ± 2
COC(N)(C#CCO)C1CC1 -> C=O.NC(=C=CCO)C1CC1 | 39 ± 3 | 180 ± 3
COC(N)(C#CCO)C1CC1 -> CO.N=C(C#CCO)C1CC1 | 44 ± 3 | 217 ± 3
COC(N)(C#CCO)C1CC1 -> C#CCO.COC(=N)C1CC1 | 35 ± 3 | 268 ± 3
COC(N)(C#CCO)C1CC1 -> C1=CC1.COC(N)=C=CCO | 206 ± 3 | 307 ± 3
COC(N)(C#CCO)C1CC1 -> COC([NH3+])(C#CCO)[C-]1CC1 | 290 ± 3 | 308 ± 3
C#CCF.NO -> NO/C=C/CF | -143 ± 2 | 185 ± 2
C#CC=O.O=[O+][O-] -> O=CC1=COOO1 | -273 ± 1 | 34 ± 1
C#CC=O.O=[O+][O-] -> C#CC(=O)OOO | -259 ± 1 | 78 ± 8
C#CC=O.O=[O+][O-] -> C#CC1OOOO1 | 35 ± 1 | 80 ± 1
C#CC=O.Cl -> OC=C=CCl | -44 ± 2 | 99 ± 1
C#CC=O.Cl -> C#CC(O)Cl | -39 ± 1 | 106 ± 1
C#CC=O.Cl -> C=C(Cl)C=O | -146 ± 1 | 188 ± 1
C#CC=O.Cl -> O=C/C=C/Cl | -149 ± 1 | 200 ± 1
CCC(=S)C/C=C/SN -> CC[C@@H]1C=C[C@H](SN)S1 | -69 ± 3 | 182 ± 3
CCC(=S)C/C=C/SN -> CCC1=CCC(SN)S1 | -72 ± 3 | 225 ± 3
CCC(=S)C/C=C/SN -> C/C=C1\CCC(SN)S1 | -68 ± 3 | 245 ± 3
CCC(=S)C/C=C/SN -> CC/C(S)=C/C=C/SN | -9 ± 3 | 246 ± 3
CCC(=S)C/C=C/SN -> C/C=C(\S)C/C=C/SN | 9 ± 3 | 263 ± 3
CCC(=S)C/C=C/SN -> CCC(=S)CCC=S=N | 75 ± 3 | 327 ± 3
CC(O)(P)C1=CC1 -> CC(=P)C1=CC1.O | 29 ± 2 | 216 ± 2
CC(O)(P)C1=CC1 -> CC1(O)PC12CC2 | -89 ± 2 | 282 ± 2
CC(O)(P)C1=CC1 -> C=C(P)C1=CC1.O | 36 ± 2 | 282 ± 2
CC(O)(P)C1=CC1 -> C1=CC1.CC(=O)P | 59 ± 2 | 347 ± 2
C=CCC(=O)CCC(=O)[Si](C)(C)C -> C=CCC1(O)CC=C([Si](C)(C)C)O1 | -6 ± 4 | 171 ± 4
C=CCC(=O)CCC(=O)[Si](C)(C)C -> C=CCC1=CCC(O)([Si](C)(C)C)O1 | 24 ± 4 | 171 ± 4
C=CCC(=O)CCC(=O)[Si](C)(C)C -> C=C/C=C1\CCC(O)([Si](C)(C)C)O1 | 1 ± 4 | 174 ± 4
C=CCC(=O)CCC(=O)[Si](C)(C)C -> C=CC=C=O.CCC(=O)[Si](C)(C)C | 111 ± 4 | 342 ± 4
FC1CC1=S -> C=CC(F)=S | -130 ± 1 | 174 ± 1
FC1CC1=S -> C=C(F)C=S | -101 ± 1 | 246 ± 2
FC1CC1=S -> F.S=C1C=C1 | 48 ± 1 | 268 ± 1
FC1CC1=S -> FSC1=CC1 | 90 ± 2 | 317 ± 2
C#CN.c1cc[nH]c1 -> NC1=C[C@@H]2C=C[C@H]1N2 | -43 ± 2 | 128 ± 2
C#CN.c1cc[nH]c1 -> C=C(N)n1cccc1 | -176 ± 2 | 153 ± 2
C#CN.c1cc[nH]c1 -> C=C(N)C1C=CN=C1 | -111 ± 2 | 177 ± 2
C#CN.c1cc[nH]c1 -> N/C=C/C1C=CN=C1 | -100 ± 2 | 221 ± 2
C#CN.c1cc[nH]c1 -> NC#CC1C=CCN1 | 18 ± 2 | 222 ± 2
C#COC.C=CC(=C)C -> COC1=CCC=C(C)C1 | -300 ± 2 | 101 ± 2
C#COC.C=CC(=C)C -> COC1=CCC(C)=CC1 | -300 ± 2 | 102 ± 2
C#COC.C=CC(=C)C -> C#COCCC=C(C)C | -101 ± 2 | 232 ± 9